Computed reactant, transition state and product (gas phase, no zero-point energy; ±2 kJ/mol)

O=C1CC1(S)Br → C=C(O)C(=S)Br

Start (Å)
O -1.4 -1.0 -1.4
C -0.7 -0.2 -0.7
C -0.4 1.1 -0.2
C 0.5 -0.1 0.1
S 0.4 -0.8 1.8
Br 2.2 -0.2 -0.8
H -0.0 1.8 -0.9
H -1.0 1.5 0.6
H 0.4 -2.1 1.4

Saddle point (Å), 75 kJ/mol above the start
O -1.4 -1.1 -0.6
C -0.5 -0.3 -0.6
C -0.6 1.2 -0.5
C 0.7 -0.3 0.2
S 0.8 -1.3 1.6
Br 2.4 0.3 -0.4
H 0.2 1.8 -0.9
H -1.4 1.6 -0.1
H -0.4 -1.8 1.4

Product (Å), -104 kJ/mol from the start
O -1.4 -0.8 0.4
C -0.4 -0.0 -0.0
C -0.6 1.0 -0.8
C 1.0 -0.5 0.5
S 1.1 -1.8 1.4
Br 2.4 0.6 -0.1
H 0.3 1.6 -1.2
H -1.6 1.3 -1.1
H -1.1 -1.5 0.9

Bond lengths, start to saddle to product (Å; atoms in order): C3–C4 1.57, 2.07, 2.49; S5–H9 1.34, 1.35, 2.28; O1–H9 3.51, 2.33, 0.97


O=C1SC=C(F)CC1Br → O=C=CCC(F)(Br)C=S

Start (Å)
O -2.0 -1.8 0.9
C -1.2 -1.0 0.7
S -1.0 0.4 1.8
C 0.3 1.4 1.1
C 0.7 1.2 -0.2
F 1.6 2.0 -0.7
C 0.1 0.2 -1.1
C -0.2 -1.1 -0.4
Br 1.4 -1.9 0.3
H 0.7 2.1 1.7
H -0.8 0.6 -1.6
H 0.9 0.0 -1.9
H -0.6 -1.9 -1.1

Saddle point (Å), 225 kJ/mol above the start
O -2.0 -1.9 1.1
C -1.3 -1.0 0.6
S -1.1 0.4 1.7
C 0.3 1.2 1.1
C 0.9 0.8 -0.1
F 1.8 1.6 -0.6
C 0.1 0.2 -1.2
C -0.6 -1.0 -0.6
Br 2.0 -1.2 0.5
H 0.8 1.9 1.7
H -0.7 0.9 -1.5
H 0.7 -0.1 -2.0
H -0.8 -1.8 -1.3

Product (Å), 117 kJ/mol from the start
O -2.8 -1.7 0.4
C -1.8 -1.5 -0.1
S -1.0 1.0 1.9
C 0.5 1.1 1.3
C 0.9 0.7 -0.1
F 1.5 1.8 -0.6
C -0.1 0.1 -1.0
C -0.6 -1.2 -0.6
Br 2.4 -0.6 0.1
H 1.4 1.4 1.9
H -0.9 0.8 -1.0
H 0.3 0.1 -2.0
H 0.0 -2.1 -0.8

Changing bonds at start, saddle and product (Å; atoms numbered as listed): C2–S3 1.77, 1.82, 3.29; C8–Br9 1.95, 2.87, 3.20; C5–Br9 3.28, 2.38, 1.96


ClCC1=CC(Br)N1 → N=C(/C=C/Br)CCl (ring opening)

Start (Å)
Cl 2.0 -0.3 2.0
C 0.6 0.7 1.5
C 0.0 0.2 0.2
C -0.1 0.6 -1.0
C -0.7 -0.7 -1.4
Br -2.5 -0.8 -2.1
N -0.6 -1.1 0.1
H 0.9 1.7 1.4
H -0.1 0.6 2.3
H -0.0 1.6 -1.5
H -0.1 -1.3 -2.0
H -0.0 -1.9 0.2

Saddle point (Å), 112 kJ/mol above the start
Cl 2.2 -0.4 1.6
C 0.8 0.7 1.4
C -0.1 0.1 0.3
C -0.4 0.6 -0.9
C -0.8 -0.6 -1.6
Br -2.3 -0.7 -2.8
N -0.7 -1.1 0.4
H 1.2 1.6 1.1
H 0.3 0.7 2.3
H -0.5 1.6 -1.3
H -0.1 -1.4 -1.7
H -0.2 -1.8 0.9

Product (Å), -69 kJ/mol from the start
Cl 2.0 -0.1 2.3
C 1.0 0.7 1.1
C 0.2 -0.3 0.3
C -0.7 0.3 -0.8
C -1.5 -0.5 -1.5
Br -2.6 0.3 -2.8
N 0.3 -1.6 0.4
H 1.6 1.3 0.4
H 0.3 1.3 1.6
H -0.6 1.4 -0.9
H -1.5 -1.5 -1.5
H 0.9 -1.9 1.1

Bond lengths, start to saddle to product (Å; atoms in order): C5–N7 1.49, 2.01, 2.83